Substituent effects on [R]CC(N=O)OC(C)=O ([1,3] hydrogen shift), computed (gas phase, electronic energies; closed-shell steps only; lowest routes found; machine-learned potential, ±0.8 kcal/mol)

R = trifluoromethoxy: CC(=O)OC(COC(F)(F)F)N=O → CC(=O)O/C(COC(F)(F)F)=N/O

barrier relative to R = H, reaction energy (kcal/mol)
- methylthio  -4.7  -15.8
- trifluoromethoxy  -2.3  -13.4
- 2-thienyl  -1.3  -13.0
- propargyl  -0.8  -12.5
- methylsulfonyl  0.0  -14.7
- H  0.0  -13.8
- methoxycarbonyl  0.2  -13.4
(R = H: 68.3 kcal/mol)